Lowest calculated barriers found (gas phase, electronic energies; relative to separate molecules; from a machine-learned potential, ±0.03 eV)

From C=C(C)OP.CC(=S)P1CC1

| product | barrier (eV) | reaction energy (eV) |
|---|---|---|
| C=C(CSC(C)P1CC1)OP | 0.98 | -0.71 |
| C=C(SC(C)(C)OP)P1CC1 | 1.36 | -0.86 |